Lowest calculated barriers found (gas phase, electronic energies; reactants and products apart; closed-shell steps only; machine-learned potential)

CC(=C=O)CO
  C=C(C)C(=O)O   barrier 46.1 ± 0.3 kcal/mol, reaction energy -28.2 ± 0.2 kcal/mol  ([1,3] shift of a group)
  C=O.CC#CO   barrier 52.5 ± 0.2 kcal/mol, reaction energy 48.8 ± 0.2 kcal/mol  (loss of formaldehyde)
  C/C(C=O)=C\O   barrier 56.4 ± 0.2 kcal/mol, reaction energy -11.0 ± 0.2 kcal/mol  ([1,3] hydrogen shift)
  C=O.CC=C=O   barrier 62.0 ± 0.3 kcal/mol, reaction energy 19.7 ± 0.2 kcal/mol  (loss of formaldehyde)
  CC1COC1=O   barrier 64.4 ± 0.2 kcal/mol, reaction energy -17.4 ± 0.2 kcal/mol
  CC1=C(O)OC1   barrier 72.6 ± 0.4 kcal/mol, reaction energy 15.1 ± 0.3 kcal/mol
  C=C(C=O)CO   barrier 73.6 ± 0.4 kcal/mol, reaction energy -2.9 ± 0.2 kcal/mol  ([1,3] hydrogen shift)

---

COC1(S)CN1.Cl/N=C\C1OO1
  CO[C@@]1(S[C@@H](NCl)C2OO2)CN1   barrier 37.0 ± 0.9 kcal/mol, reaction energy -18.2 ± 0.8 kcal/mol  (addition)

---

CO[C@@]1(O)CC[C@@H](C)C1
  CC1CCC(=O)C1.CO   barrier 46.2 ± 0.4 kcal/mol, reaction energy 9.2 ± 0.4 kcal/mol  (loss of methanol)
  COC1=CCC(C)C1.O   barrier 62.1 ± 0.4 kcal/mol, reaction energy 15.7 ± 0.4 kcal/mol  (loss of water)
  COC1=CC(C)CC1.O   barrier 65.2 ± 0.4 kcal/mol, reaction energy 15.4 ± 0.4 kcal/mol  (loss of water)
  CCC(C)CC(=O)OC   barrier 72.8 ± 0.4 kcal/mol, reaction energy -10.5 ± 0.4 kcal/mol
  COC(=O)CCC(C)C   barrier 74.7 ± 0.4 kcal/mol, reaction energy -10.5 ± 0.4 kcal/mol
  CC1C=C(O)CC1.CO   barrier 100.6 ± 0.4 kcal/mol, reaction energy 20.8 ± 0.4 kcal/mol  (loss of methanol)

---

CC(=O)CCC=C=O.CS
  CSC(=O)CCCC(C)=O   barrier 31.4 ± 0.7 kcal/mol, reaction energy -36.2 ± 0.7 kcal/mol  (addition)
  CS/C(O)=C/CCC(C)=O   barrier 31.6 ± 0.7 kcal/mol, reaction energy -16.5 ± 0.7 kcal/mol  (addition)
  CC(=O)CCC(C)C(=O)S   barrier 61.1 ± 2.1 kcal/mol, reaction energy -36.8 ± 0.7 kcal/mol
  CC(=O)CC/C=C(\O)CS   barrier 75.5 ± 0.7 kcal/mol, reaction energy -17.9 ± 0.7 kcal/mol  (addition)

---

COCC=C=O.CP(C)C
  COCCC(=O)CP(C)C   barrier 62.3 ± 0.7 kcal/mol, reaction energy -28.8 ± 0.7 kcal/mol  (addition)
  COCC(C(C)=O)P(C)C   barrier 63.9 ± 0.7 kcal/mol, reaction energy -28.6 ± 0.7 kcal/mol

---

C#N.O=C=CCc1ccncc1
  N=CC(=O)/C=C/c1ccncc1   barrier 38.0 ± 0.8 kcal/mol, reaction energy -15.6 ± 0.8 kcal/mol  (addition)
  O=C=CCC1=C[C@H]2N=C[C@@H]1C=N2   barrier 38.4 ± 0.9 kcal/mol, reaction energy 14.5 ± 0.9 kcal/mol  ([4+2] cycloaddition)
  O=C=CCC1=C[C@@H]2C=N[C@H]1C=N2   barrier 41.1 ± 0.9 kcal/mol, reaction energy 15.1 ± 0.8 kcal/mol  ([4+2] cycloaddition)
  N#CC1C=NCC=C1CC=C=O   barrier 51.0 ± 0.9 kcal/mol, reaction energy 5.4 ± 0.8 kcal/mol  (addition)
  O=C=CCC12C=CN(C=C1)C=N2   barrier 52.3 ± 0.8 kcal/mol, reaction energy 34.2 ± 0.9 kcal/mol  ([4+2] cycloaddition)

---

C=CC(=S)OC(=O)OC
  COC(=O)OC1=CCS1   barrier 34.0 ± 0.6 kcal/mol, reaction energy 6.7 ± 0.6 kcal/mol  (ring closure (ring of 4))
  COC(=O)OCC=C=S   barrier 37.2 ± 0.7 kcal/mol, reaction energy 5.8 ± 0.6 kcal/mol  ([3,3] sigmatropic shift)
  C=C=C=S.COC(=O)O   barrier 49.7 ± 0.7 kcal/mol, reaction energy 30.4 ± 0.6 kcal/mol
  C=CC(=O)SC.O=C=O   barrier 65.0 ± 0.7 kcal/mol, reaction energy -28.5 ± 0.6 kcal/mol  (loss of carbon dioxide)
  C=C=C(S)OC(=O)OC   barrier 66.2 ± 0.7 kcal/mol, reaction energy 23.8 ± 0.6 kcal/mol  ([1,3] hydrogen shift)
  COC1(O)C=CC(=S)O1   barrier 79.3 ± 0.6 kcal/mol, reaction energy -0.7 ± 0.6 kcal/mol

---

CC(=C=O)C1CC1.CN
  CNC(=O)C(C)C1CC1   barrier 33.6 ± 0.6 kcal/mol, reaction energy -43.2 ± 0.6 kcal/mol  (addition)

---

C#CC(C)=C=O.CN=[N+]=[N-]
  CC(=C=O)c1cn(C)nn1   barrier 17.4 ± 0.7 kcal/mol, reaction energy -70.4 ± 0.7 kcal/mol  ([3+2] cycloaddition)
  C#CC1(C)C(=O)N=NN1C   barrier 28.4 ± 0.7 kcal/mol, reaction energy -33.9 ± 0.7 kcal/mol  ([3+2] cycloaddition)
  C/N=N/N=C/C1=C(C)C1=O   barrier 30.9 ± 0.7 kcal/mol, reaction energy -7.2 ± 0.7 kcal/mol

---

C=CO.O=C=CCO
  O=CC/C(O)=C/CO   barrier 13.2 ± 0.3 kcal/mol, reaction energy -27.9 ± 0.3 kcal/mol  (addition)
  O=CC/C(O)=C\CO   barrier 13.5 ± 0.3 kcal/mol, reaction energy -25.2 ± 0.3 kcal/mol  (addition)
  O=CCC(=O)CCO   barrier 21.4 ± 0.3 kcal/mol, reaction energy -37.2 ± 0.3 kcal/mol  (addition)
  O=C1[C@@H](CO)C[C@@H]1O   barrier 31.3 ± 0.3 kcal/mol, reaction energy -22.6 ± 0.3 kcal/mol  ([2+2] cycloaddition)
  C=COC(=O)CCO   barrier 38.5 ± 0.3 kcal/mol, reaction energy -38.6 ± 0.3 kcal/mol  (addition)
  CC(O)OC#CCO   barrier 43.2 ± 0.3 kcal/mol, reaction energy 8.1 ± 0.3 kcal/mol  (addition)
  O=CCC(C=O)CO   barrier 47.9 ± 0.4 kcal/mol, reaction energy -32.8 ± 0.3 kcal/mol  (addition)

---

C=C(C=O)C(=O)C(C)Cl
  C=CC(=O)C(=C)C=O.Cl   barrier 63.0 ± 0.6 kcal/mol, reaction energy 19.5 ± 0.6 kcal/mol  (loss of hydrogen chloride)
  C[C@@]1(C=O)C[C@H](Cl)C1=O   barrier 66.4 ± 2.1 kcal/mol, reaction energy 5.0 ± 0.6 kcal/mol
  C=C(C=O)[C@@]1(O)C[C@@H]1Cl   barrier 75.4 ± 2.1 kcal/mol, reaction energy 20.3 ± 0.6 kcal/mol
  C=C(C=O)/C(O)=C(/C)Cl   barrier 76.0 ± 0.6 kcal/mol, reaction energy 11.1 ± 0.6 kcal/mol  ([1,3] hydrogen shift)
  O=C1/C(=C/O)CCC1Cl   barrier 84.4 ± 0.8 kcal/mol, reaction energy -11.9 ± 0.6 kcal/mol
  C=C1C(=O)[C@@H](Cl)C[C@@H]1O   barrier 85.9 ± 0.6 kcal/mol, reaction energy -5.0 ± 0.6 kcal/mol
  O=C[C@@H]1CC[C@@H](Cl)C1=O   barrier 86.6 ± 0.6 kcal/mol, reaction energy -14.0 ± 0.6 kcal/mol

---

O=C=CCc1ccccc1.OO
  O=C(CCc1ccccc1)OO   barrier 36.1 ± 0.5 kcal/mol, reaction energy -43.4 ± 0.5 kcal/mol  (addition)
  O=C=CCC1=CC=CC(OO)C1   barrier 58.1 ± 0.5 kcal/mol, reaction energy 14.3 ± 0.5 kcal/mol  (addition)
  O=C=CCC1=CCC(OO)C=C1   barrier 59.0 ± 0.5 kcal/mol, reaction energy 14.5 ± 0.5 kcal/mol  (addition)